Calculated relative energies of isomers, kcal/mol (gas phase, no zero-point energy; best shapes found; from a machine-learned potential, ±0.6 kcal/mol)

CC(=O)O/C=C\S  0
CC(=O)OCC=S  1
CC(=O)S/C=C\O  2
C=C(O)O/C=C\S  28
CC(=O)[SH+]/C=C\[O-]  40

N[C@]12CCC[C@@]1(O)NCC2  0
NCCC1(N)CCCC1=O  4
C=CC(N)(CCN)C(=C)O  33

O=C(Cl)N1CCC(F)C1=O  0
O=C=NCCC(F)C(=O)Cl  9
O=C(Cl)OC1=NCCC1F  18

CC(=O)C(C)CCN  0
COC1(C)CCCN1  10
CO/C(C)=C/CCN  23

N[SiH2]C1CCOC1  0
C=C(N)CCO[SiH3]  7
NC1([SiH3])CCOC1  29
C=CC(N)([SiH3])CO  37
CCOCC(=N)[SiH3]  40
COCCC(=N)[SiH3]  40

C[C@H]1N=C[C@H]2CC[C@H]21  0
C=CC(=C)C/N=C/C  13
C/C=N/CC1=CCC1  23
C[C@H]1NCC2=CC[C@H]21  26
C=CNCC1=CCC1  27
CCN1CC12C=CC2  42